[4+2] cycloaddition, calculated (gas phase, no zero-point energy; relative to separate molecules)

(barrier, reaction energy; kJ/mol)
C=C/C(C)=N/N.N=CC(=O)CF → CC1=CCNC(C(=O)CF)N1N: 42 ± 4, -87 ± 4
C=C(Br)C(N)=O.ClC1(Br)C=CC1 → NC1=C(Br)C[C@@H]2[C@@H](C[C@]2(Cl)Br)O1: 117 ± 9, -84 ± 4
O=S(=O)(Cl)Cc1ccc(Cl)cc1.c1ccoc1 → O=S(=O)(Cl)CC1=CC=C(Cl)[C@@H]2[C@H]1[C@@H]1C=C[C@H]2O1: 149 ± 5, 69 ± 5
C=C/C=C/OC.O=S(=O)(Cl)CCl → COC1C=CCS(=O)(Cl)(CCl)O1: 183 ± 4, 141 ± 4
C#N.O=S(=O)(Cl)Cc1ccc(Cl)cc1 → O=S(=O)(Cl)CC1=C[C@@H]2C=N[C@H]1C=C2Cl: 185 ± 4, 92 ± 4
C=CC(=C)OC.O=S(=O)(Cl)CCl → COC1=CCOS(=O)(Cl)(CCl)C1: 203 ± 4, 136 ± 4